[1,2] shift of a group: 10 computed examples (electronic energies, gas phase; closed-shell steps only; machine-learned potential)

barrier, reaction energy in kcal/mol
- CC1(C)CCBC(=O)C1 → CC1(C)CC[BH-](C#[O+])C1: 11.3 ± 0.6, -11.1 ± 0.6
- B[C@H]1O[C@H]1CC → CCC1[BH2-]C=[O+]1: 21.8 ± 0.4, 6.3 ± 0.4
- C/N=C(\Br)C#COCN → CN=C=C(Br)[C]OCN: 33.3 ± 0.7, 21.9 ± 0.7
- FC1SNC(Cl)=C1Br → F[S+]1C=C(Br)[C-](Cl)N1: 35.0 ± 0.6, -2.4 ± 0.6
- CN(O)SC(C)(C)C(F)SN → C/N=S(\O)C(C)(C)C(F)SN: 41.1 ± 0.8, -9.7 ± 0.8
- C1CSS1 → S=S1CC1: 42.3 ± 2.0, 12.6 ± 0.3
- NSC(=O)O → O=C(O)[NH2+][S-]: 45.1 ± 0.3, 27.4 ± 0.3
- CCCN(O)S → CCC/N=[SH]\O: 45.1 ± 0.4, -1.7 ± 0.4
- FC#CC1CCC1 → F[C]C1=CCCC1: 59.3 ± 0.5, -1.3 ± 0.5
- C/N=C(\Cl)P(CN)C(C)F → C=P(N)(/C(Cl)=N/C)C(C)F: 79.7 ± 0.8, 11.1 ± 0.7